Computed activation energies (gas phase, no zero-point energy; relative to separate molecules; machine-learned potential)

# C[Si@@H]1C[C@@H](Cl)CC[C@@]1(C)N

| product | barrier (kcal/mol) |
|---|---|
| C[Si@@H]1C=CCC[C@@]1(C)N.Cl | 54 ± 1 |
| C[Si@@H]1CC=CC[C@@]1(C)N.Cl | 59 ± 1 |
| C[Si-]1C[C@@H](Cl)CC[C@@]1(C)[NH3+] | 62 ± 1 |
| C=C1CC[C@H](Cl)C[Si@H]1C.N | 71 ± 1 |
| CC1=CC[C@H](Cl)C[Si@H]1C.N | 76 ± 1 |
| C.C[C@@]1(N)CC[C@H](Cl)C=[SiH]1 | 94 ± 1 |
| C.C[Si@@H]1C[C@@H](Cl)CC=C1N | 106 ± 2 |

---

# [CH2+]/C=C\C(CCl)COC

| product | barrier (kcal/mol) |
|---|---|
| C/C=C\[C@@H]1C[O+](C)[C@@H]1Cl | 23 ± 1 |

---

# C=C1NSC=CC1Cl

| product | barrier (kcal/mol) |
|---|---|
| N=C1C[C@@H](C=S)[C@@H]1Cl | 42 ± 1 |
| N=C1C[C@@H](C=S)[C@H]1Cl | 47 ± 1 |
| C=C=N.S=C/C=C\Cl | 57 ± 1 |
| C=C(N)/C(Cl)=C\C=S | 70 ± 1 |

---

# CN1BC=C=N1.OC1CC(=S)C1

| product | barrier (kcal/mol) |
|---|---|
| CN1BC(OC2CC(=S)C2)C=N1 | 26 ± 2 |

---

# C=CNC(C)N(C)C

| product | barrier (kcal/mol) |
|---|---|
| C=CN(C)C.CC=N | 50 ± 1 |
| C/C=N/C(C)N(C)C | 62 ± 1 |
| C.C=C/N=C/N(C)C | 100 ± 1 |

---

# C=C=C1CCCC1(C)S

| product | barrier (kcal/mol) |
|---|---|
| CC#CCCCC(C)=S | 37 ± 1 |
| C=C[C@@]12CCC[C@]1(C)S2 | 47 ± 2 |
| C=C(S)CCCC#CC | 57 ± 1 |
| C=C=C1CCCC1=C.S | 58 ± 2 |
| C=C=C1CCC=C1C.S | 59 ± 2 |
| C=C=CCCCC(C)=S | 71 ± 1 |
| C=C1S[C@@]2(C)CCC[C@H]12 | 77 ± 1 |
| C=C=C(CCC)C(C)=S | 77 ± 1 |

---

# C/C=C(\O)NO.ON1CC1Cl

| product | barrier (kcal/mol) |
|---|---|
| CC/C(O)=[NH+]/[O-].ON1CC1Cl | 21 ± 1 |

---

# C/C=C\N/C=N/NC

| product | barrier (kcal/mol) |
|---|---|
| C/C=C\N=C\NNC | 49 ± 1 |
| C/C=C\N1CN1NC | 78 ± 1 |